Computed reactions and their energies (gas phase, electronic energies; reactants and products apart; closed-shell steps only; machine-learned potential)

C1S[C:2]12N=[CH:1]2.S=CCC1C[PH:3]1 → S=CCC1C[P:3]1[CH2:1]/N=[C:2]1\CS1 (two become one): broken C1-C2, P3-H4; formed C1-P3, C1-H4; energy change -46.0 ± 0.8 kcal/mol

C1[C:3]2([CH:1]=[N:2]2)[S:4]1.S=CCC1C[PH:5]1 → S=CCC1C[P:5]1[NH:2][C:3]1=[CH:1][S:4]C1 (two become one): broken C1-N2, C3-S4, P5-H6; formed C1-S4, N2-P5, N2-H6; energy change -58.0 ± 0.8 kcal/mol

C[C@H]1C[C@@]1(Cl)[C@H:1]([OH:2])[F:3] → C[C@H]1C[C@@]1(Cl)[CH:1]=[O:2].[FH:3] (loss of hydrogen fluoride): broken C1-F3, O2-H4; formed F3-H4; energy change 9.6 ± 0.6 kcal/mol

C[C@H:1]1[CH2:2][C@:3]1([C@H](O)F)[Cl:4] → C[C@@H:1]([C:3]([C@H](O)F)=[CH2:2])[Cl:4] (rearrangement): broken C1-C2, C3-Cl4; formed C1-Cl4; energy change -6.4 ± 0.6 kcal/mol

C[C@H:1]1C[C@:2]1([C@H](O)F)[Cl:3] → C[C:1]1=[C:2](C(O)F)C1.[ClH:3] (loss of hydrogen chloride): broken C1-H4, C2-Cl3; formed Cl3-H4; energy change 40.8 ± 0.6 kcal/mol

C[C@H]1[CH2:1][C@@:2]1(Cl)[C@H:3](O)[F:4] → C[C@H]1[CH2:1][C@H:3](O)[C@@:2]1(Cl)[F:4] (rearrangement): broken C1-C2, C3-F4; formed C1-C3, C2-F4; energy change -1.4 ± 0.6 kcal/mol

C[C@H]1C[C@@:1]1([Cl:2])[C@H:3](O)F → CC1C/[C:1]1=[C:3](/O)F.[ClH:2] (loss of hydrogen chloride): broken C1-Cl2, C3-H4; formed Cl2-H4; energy change 31.2 ± 0.6 kcal/mol

C[C@H]1[CH2:1][C@:2]1([C@H](O)F)[Cl:3] → C[C@H]1[CH:1]=[C:2]1[C@H](O)F.[ClH:3] (loss of hydrogen chloride): broken C1-H4, C2-Cl3; formed Cl3-H4; energy change 44.5 ± 0.6 kcal/mol

C=CC(C)/[CH:1]=[N:2]/[OH:3] → C=CC(C)[C:1]#[N:2].[OH2:3] (loss of water): broken C1-H4, N2-O3; formed O3-H4; energy change -32.2 ± 0.5 kcal/mol

CC([CH:2]=[CH2:1])/[CH:3]=N/[OH:4] → C[C@@H]1[C@@H:2]([CH3:1])[CH:3]1N=[O:4] (rearrangement): broken O4-H5; formed C1-H5, C2-C3; energy change 16.2 ± 0.5 kcal/mol

C=CC(C)/[CH:1]=N/[OH:2] → C=CC(C)[CH2:1]N=[O:2] ([1,3] hydrogen shift): broken O2-H3; formed C1-H3; energy change 15.7 ± 0.5 kcal/mol

NC(=O)Cc1ccc(C(F)(F)F)[cH:2][cH:1]1.[O+](=[O:3])[O-:4] → NC(=O)CC1=CC=C(C(F)(F)F)[C@H:2]2[C@@H:1]1[O:4]O[O:3]2 ([3+2] cycloaddition): formed C1-O4, C2-O3; energy change -22.7 ± 1.3 kcal/mol

N[C:1](Cc1ccc(C(F)(F)F)cc1)=[O:2].[O+](=[O:3])[O-:4] → N[C:1]1(Cc2ccc(C(F)(F)F)cc2)[O:2][O:3]O[O:4]1 ([3+2] cycloaddition): formed C1-O4, O2-O3; energy change 17.3 ± 1.2 kcal/mol

NC(=O)Cc1ccc(C(F)(F)F)[cH:1]c1.[O+](=[O:2])[O-:3] → NC(=O)Cc1ccc(C(F)(F)F)[c:1]([O:2]O[OH:3])c1 (addition): broken C1-H4; formed C1-O2, H4-O3; energy change -42.1 ± 1.2 kcal/mol

O=C(CF)[NH2:1].[O+](=[CH2:2])[O-:3] → O=C(CF)[NH:1][CH2:2]O[OH:3] (addition): broken N1-H4; formed N1-C2, H4-O3; energy change -50.2 ± 0.6 kcal/mol

C=[O+:3][O-:4].N[C:1](CF)=[O:2] → C=[O:3].N[C:1]1(CF)[O:2][O:4]1 (exchange): broken O3-O4; formed C1-O4, O2-O4; energy change -12.6 ± 0.6 kcal/mol

C([CH2:1][F:4])(=[O:2])[NH2:3].[O+](=[CH2:5])[O-:6] → C1(=[NH:3])[CH2:1][O:2]1.O([CH2:5][F:4])[OH:6] (exchange): broken C1-F4, N3-H7; formed C1-O2, F4-C5, H7-O6; energy change 5.7 ± 0.6 kcal/mol

CN(C)N[C:1](C)=[O:2].O=C[OH:3] → CN(C)N[C:1](C)([OH:2])[O:3]C=O (addition): broken O3-H4; formed C1-O3, O2-H4; energy change 3.0 ± 0.7 kcal/mol

CN(C)NC([CH3:1])=[O:2].O[CH:4]=[O:3] → CN(C)NC(=[CH2:1])[O:2][CH:4](O)[OH:3] (addition): broken C1-H5; formed O2-C4, H5-O3; energy change 21.6 ± 0.7 kcal/mol

CN(C)N[C:1](C)=[O:2].O=[CH:3]O → CN(C)N[C:1](C)([OH:2])[C:3](=O)O (addition): broken C3-H4; formed C1-C3, O2-H4; energy change -1.9 ± 0.7 kcal/mol

CN1CC[C@H]2CC[C@:2]1([BH2:1])[S:3]2 → C[N+]1=[C:2]2CCC(CC1)[S:3][BH2-:1]2 ([1,2] shift of a group): broken C2-S3; formed B1-S3; energy change -12.5 ± 0.7 kcal/mol

CN1C[CH2:4][C@H:3]2CC[C@:2]1([BH2:1])[S:5]2 → C[N+]1=[C:2]([BH2-:1][SH:5])CC[CH:3]=[CH:4]C1 (rearrangement): broken C2-S5, C3-S5, C4-H6; formed B1-S5, S5-H6; energy change -6.6 ± 0.7 kcal/mol

CO/[CH:3]=C/C=[CH2:2].NC(=O)C[SiH3:1] → CO[CH:3](/C=C\[CH3:2])[SiH2:1]CC(N)=O (addition): broken Si1-H4; formed Si1-C3, H4-C2; energy change -22.8 ± 0.8 kcal/mol

CO/[CH:3]=C/C=[CH2:2].O=C(C[SiH3])[NH2:1] → CO[CH2:3]/C=C/[CH2:2][NH:1]C(=O)C[SiH3] (addition): broken N1-H4; formed N1-C2, H4-C3; energy change -11.0 ± 0.8 kcal/mol